Loss of ammonia: 6 computed examples (gas phase, no zero-point energy; products apart; closed-shell steps only; machine-learned potential, ±3 kJ/mol)

barrier, reaction energy in kJ/mol
- CC(CBr)(CCN)OCO → C=CC(C)(CBr)OCO.N: 279, 75
- C[C@@H]1O[C@@H](Cl)CC[C@]1(N)F → CC1=C(F)CCC(Cl)O1.N: 370, 104
- C#CC(C)(C)[C@@](C)(O)[C@H](N)O → C#CC(C)(C)C(C)(O)C=O.N: 172, 34
- C#CC([SiH2]C)N(C)N → C#C/C(=N\C)[SiH2]C.N: 235, -50
- CNN(C#N)C(N)O → CNN(C#N)C=O.N: 160, 11
- NC[C@@H]1C(Br)=C[C@H]1N → C=C1C(Br)=CC1N.N: 272, 59